Calculated reactions (gas phase, electronic energies; relative to separate molecules; products apart, ions in contact; closed-shell steps only; machine-learned potential)

C[C@]1([C@H:1]([OH:2])[F:3])CC[C@H]1Cl → C[C@]1([CH:1]=[O:2])CC[C@H]1Cl.[FH:3] (loss of hydrogen fluoride): broken C1–F3, O2–H4; formed F3–H4; barrier 185 ± 3 kJ/mol; ΔE = 45 ± 3 kJ/mol

C[C@:1]1([C@@H:2](F)[OH:3])CC[C@H]1Cl → C[C@@H:1]1CC[C@H]1Cl.F[CH:2]=[O:3] (fragmentation): broken C1–C2, O3–H4; formed C1–H4; barrier 374 ± 3 kJ/mol; ΔE = 38 ± 3 kJ/mol


CC[C@@:1](C=N)([Cl:2])[S:3][C@H](C)O → CC/[C:1](=C\[NH-])[S+:3](C(C)O)[Cl:2] ([1,2] shift of a group): broken C1–Cl2; formed Cl2–S3; barrier 117 ± 3 kJ/mol; ΔE = 88 ± 3 kJ/mol

CC[C@](Cl)(C=N)[S:1][C@H:2](C)[OH:3] → CCC(Cl)(C=N)[SH:1].C[CH:2]=[O:3] (loss of acetaldehyde): broken S1–C2, O3–H4; formed S1–H4; barrier 196 ± 3 kJ/mol; ΔE = 68 ± 3 kJ/mol

CC[C@:1](Cl)([CH:2]=N)[S:3][C@H:4](C)[OH:5] → CC[C:1](Cl)=[S:3].C[CH:4]=[O:5].N=[CH2:2] (fragmentation): broken C1–C2, S3–C4, O5–H6; formed C2–H6; barrier 346 ± 3 kJ/mol; ΔE = 156 ± 3 kJ/mol

CC[C@@](Cl)(S[C@@H](O)[CH3:3])[CH:1]=[NH:2] → CC[C@@]1(Cl)S[C@@H](O)[CH2:3][C@H:1]1[NH2:2] (rearrangement): broken C3–H4; formed C1–C3, N2–H4; barrier 384 ± 3 kJ/mol; ΔE = -76 ± 3 kJ/mol


O=C(F)[C:1]#C[OH:2].O=[C:3]=[C:4]1CNC1 → O=C(F)[C:1](=C=[O:2])[C:3](=O)[CH:4]1CNC1 (addition): broken O2–H5; formed C1–C3, H5–C4; barrier 0 ± 4 kJ/mol; ΔE = -302 ± 4 kJ/mol


CC1(S)[CH2:2][O:3]1.N1NC1[SiH3:1] → CC(S)([CH3:2])[O:3][SiH2:1]C1NN1 (two become one): broken Si1–H4, C2–O3; formed Si1–O3, H4–C2; barrier 243 ± 3 kJ/mol; ΔE = -293 ± 3 kJ/mol


CCC(C=C=[N:2][SiH:3](O)N=O)=[O:1] → CC/C(=C/C#[N:2])[O:1][SiH:3](O)N=O ([1,5] shift of a group): broken N2–Si3; formed O1–Si3; barrier 68 ± 9 kJ/mol; ΔE = -80 ± 9 kJ/mol

CCC(C=C=N[SiH:2](O)N=O)=[O:1] → CC/C(=C/C#[N+]/[Si:2](O)=N/[O-])[OH:1] ([1,6] hydrogen shift): broken Si2–H3; formed O1–H3; barrier 165 ± 9 kJ/mol; ΔE = 86 ± 9 kJ/mol

CCC(=O)C=C=N[SiH:1](O)[N:2]=O → CCC(=O)C=C=N/[Si:1](O)=[NH+:2]/[O-] ([1,2] hydrogen shift): broken Si1–H3; formed N2–H3; barrier 197 ± 9 kJ/mol; ΔE = 42 ± 9 kJ/mol

CCC(=[O:1])[CH:2]=C=N[SiH](O)N=O → CCC([OH:1])=[C:2]=C=N[SiH](O)N=O ([1,3] hydrogen shift): broken C2–H3; formed O1–H3; barrier 237 ± 9 kJ/mol; ΔE = 96 ± 9 kJ/mol


N/C=N/[N:1]1C(F)=C2OC[CH:2]21 → N/C=N/[N:1]=C(\F)C1=[CH:2]CO1 (ring opening): broken N1–C2; barrier 58 ± 3 kJ/mol; ΔE = -225 ± 3 kJ/mol

N/[CH:1]=[N:2]/[N:3]1C(F)=[C:4]2OCC12 → FC1=[N:3][C@@H]2CO[C@H:4]12.N[C:1]#[N:2] (fragmentation): broken C1–H5, N2–N3; formed C4–H5; barrier 123 ± 9 kJ/mol; ΔE = -192 ± 3 kJ/mol

FC1=C2OCC2N1/[N:2]=C/[NH2:1] → FC1=C2OCC2N1[NH:2]C=[NH:1] ([1,3] hydrogen shift): broken N1–H3; formed N2–H3; barrier 204 ± 3 kJ/mol; ΔE = 21 ± 3 kJ/mol


C#C[C:1]1([CH2:2][OH:3])C[SiH2:4]1 → C#C[C:1](C[SiH2:4][OH:3])=[CH2:2] (rearrangement): broken C1–Si4, C2–O3; formed O3–Si4; barrier 96 ± 2 kJ/mol; ΔE = -217 ± 2 kJ/mol

OC[C:2]1(C#[CH:1])C[SiH2:3]1 → OC[C:2]1=C=[CH:1][SiH2:3]C1 ([1,3] shift of a group): broken C2–Si3; formed C1–Si3; barrier 183 ± 2 kJ/mol; ΔE = 11 ± 2 kJ/mol

C(#[CH:1])[C:2]1([CH2:3][OH:4])C[SiH2]1 → C(=[CH2:1])=[C:2]1C[SiH2]1.[CH2:3]=[O:4] (loss of formaldehyde): broken C2–C3, O4–H5; formed C1–H5; barrier 208 ± 2 kJ/mol; ΔE = 100 ± 2 kJ/mol

OCC1([C:2]#[CH:1])C[SiH2:3]1 → OC[C@@]12C[Si@H:3]1[C:2]2=[CH2:1] (rearrangement): broken Si3–H4; formed C1–H4, C2–Si3; barrier 219 ± 2 kJ/mol; ΔE = -33 ± 2 kJ/mol


CC1NC(=[CH2:1])[NH:2]1.PC1CC[C:4]1=[CH2:3] → C[C@@H]1NC([CH2:1][CH2:3][C@H:4]2CC[C@H]2P)=[N:2]1 (addition): broken N2–H5; formed C1–C3, H5–C4; barrier 129 ± 4 kJ/mol; ΔE = -136 ± 4 kJ/mol

CC1N[C:2](=[CH2:1])N1.PC1C[CH2:4]C1=[CH2:3] → C[C@H]1N[C@:2]([CH3:1])([CH2:3]C2=[CH:4]C[C@H]2P)N1 (addition): broken C4–H5; formed C1–H5, C2–C3; barrier 191 ± 4 kJ/mol; ΔE = -93 ± 4 kJ/mol


COS(=O)(=O)O[CH2:1][Cl:2].[CH2:3]=[PH:4] → COS(=O)(=O)O[CH2:1][CH2:3][PH:4][Cl:2] (two become one): broken C1–Cl2; formed C1–C3, Cl2–P4; barrier 218 ± 3 kJ/mol; ΔE = -196 ± 3 kJ/mol

O=S(=O)(OCCl)O[CH3:1].[CH2:2]=[PH:3] → O=S(=O)(OCCl)O[CH2:1][PH:3][CH3:2] (addition): broken C1–H4; formed C1–P3, H4–C2; barrier 309 ± 3 kJ/mol; ΔE = -106 ± 3 kJ/mol


CN/C=[CH:5]/OC.N#C[O:1][CH:2]1[CH2:3][O:4]1 → C/[NH+]=C\[CH:5](OC)[CH2:3][CH:2]=[O:4].N#C[O-:1] (exchange): broken O1–C2, C3–O4; formed C3–C5; barrier 160 ± 4 kJ/mol; ΔE = -157 ± 4 kJ/mol

C1OC1O[C:2]#[N:1].CO/[CH:4]=C/[NH:3]C → CO[C@@H:4](/C=[N:3]\C)/[N:1]=[CH:2]/O[C@H]1CO1 (addition): broken N3–H5; formed N1–C4, C2–H5; barrier 165 ± 4 kJ/mol; ΔE = -103 ± 4 kJ/mol

C1OC1O[C:2]#[N:1].CO/C=C/[NH:3]C → CO/C=C/[N:3](C)[C:2](OC1CO1)=[NH:1] (addition): broken N3–H4; formed N1–H4, C2–N3; barrier 173 ± 4 kJ/mol; ΔE = -130 ± 4 kJ/mol

C(#[N:1])[O:2][CH:3]1CO1.CN/[CH:4]=[CH:5]/OC → CN[CH2:4][C@H:5](OC)[C@:3]1([N:1]=C=[O:2])CO1 (two become one): broken O2–C3, C3–H6; formed N1–C3, C3–C5, H6–C4; barrier 283 ± 4 kJ/mol; ΔE = -218 ± 4 kJ/mol


CO[SiH3:3].F/C(Cl)=N/[CH:2]=[CH2:1] → CO[SiH2:3][CH:2](/N=C(/F)Cl)[CH3:1] (addition): broken Si3–H4; formed C1–H4, C2–Si3; barrier 168 ± 3 kJ/mol; ΔE = -125 ± 3 kJ/mol

C=C/N=[C:1](/F)[Cl:2].CO[SiH3:3] → C=C/N=[CH:1]/F.CO[SiH2:3][Cl:2] (exchange): broken C1–Cl2, Si3–H4; formed C1–H4, Cl2–Si3; barrier 172 ± 3 kJ/mol; ΔE = -171 ± 3 kJ/mol

C=C/[N:1]=[C:2](/F)Cl.CO[SiH3:3] → C=C[N:1]([CH:2](F)Cl)[SiH2:3]OC (addition): broken Si3–H4; formed N1–Si3, C2–H4; barrier 178 ± 3 kJ/mol; ΔE = -183 ± 3 kJ/mol

CO[SiH3:3].F/[C:2](Cl)=N/C=[CH2:1] → CO[SiH2:3][CH2:1]/C=N/[CH:2](F)Cl (addition): broken Si3–H4; formed C1–Si3, C2–H4; barrier 180 ± 3 kJ/mol; ΔE = -131 ± 3 kJ/mol

C=C/N=[C:1](\Cl)[F:2].CO[SiH3:3] → C=C/N=[CH:1]\Cl.CO[SiH2:3][F:2] (exchange): broken C1–F2, Si3–H4; formed C1–H4, F2–Si3; barrier 187 ± 3 kJ/mol; ΔE = -227 ± 3 kJ/mol

CO[SiH3:3].F/[C:2](Cl)=N/C=[CH2:1] → CO[SiH2:3][C:2](F)(Cl)/N=C/[CH3:1] (addition): broken Si3–H4; formed C1–H4, C2–Si3; barrier 230 ± 3 kJ/mol; ΔE = -117 ± 3 kJ/mol


C[C:1]1([Br:2])C(=O)C[NH:3]1 → C[C:1]1=[N:3]CC1=O.[BrH:2] (loss of hydrogen bromide): broken C1–Br2, N3–H4; formed Br2–H4; barrier 99 ± 2 kJ/mol; ΔE = 69 ± 2 kJ/mol

C[C:1]1([Br:2])C(=O)[CH2:4][NH:3]1 → C[C:1](C(=O)[CH2:4][Br:2])=[NH:3] (rearrangement): broken C1–Br2, N3–C4; formed Br2–C4; barrier 219 ± 2 kJ/mol; ΔE = -44 ± 2 kJ/mol

C[C:1]1(Br)[NH:2][CH2:3][C:4]1=O → C[C:1](Br)=[NH:2].O=[C:4]=[CH2:3] (retro-[2+2] cycloaddition): broken C1–C4, N2–C3; barrier 232 ± 9 kJ/mol; ΔE = 44 ± 2 kJ/mol

C[C:1]1(Br)[NH:2][CH2:3][C:4]1=O → C[C:1](Br)=[C:4]=O.[NH:2]=[CH2:3] (retro-[2+2] cycloaddition): broken C1–N2, C3–C4; barrier 246 ± 2 kJ/mol; ΔE = 124 ± 2 kJ/mol

CC1(Br)[NH:1]C[C:2]1=[O:3] → C[C@]1(Br)[N:1]2C[C@:2]12[OH:3] (rearrangement): broken N1–H4; formed N1–C2, O3–H4; barrier 317 ± 2 kJ/mol; ΔE = 132 ± 2 kJ/mol